Calculated reaction path (electronic energies, gas phase; machine-learned potential, ±0.6 kcal/mol)

C=CCC(CC)C(=C)C → C=CCC/C(C)=C/CC ([3,3] sigmatropic shift)

Reactant (Å):
C -1.614 -2.682 0.185
C -1.781 -1.386 0.447
C -1.247 -0.277 -0.402
C -0.383 0.719 0.389
C -0.066 1.976 -0.444
C 0.351 1.756 -1.896
C 0.833 0.054 0.993
C 0.933 -0.093 2.316
C 1.914 -0.459 0.085
H -1.060 -3.008 -0.686
H -2.023 -3.447 0.828
H -2.334 -1.094 1.334
H -0.684 -0.703 -1.234
H -2.081 0.282 -0.838
H -0.989 1.057 1.235
H -0.965 2.598 -0.444
H 0.702 2.551 0.075
H -0.427 1.248 -2.464
H 1.261 1.165 -1.982
H 0.535 2.714 -2.379
H 1.785 -0.586 2.765
H 0.161 0.268 2.983
H 2.636 -1.049 0.646
H 1.505 -1.085 -0.710
H 2.448 0.362 -0.394

Transition state (Å), 34.7 kcal/mol above it:
C -0.785 -2.063 1.027
C -1.826 -1.240 0.507
C -1.428 -0.232 -0.423
C -0.311 0.846 0.398
C 0.018 2.017 -0.534
C 0.252 1.707 -2.010
C 0.737 -0.019 0.875
C 0.322 -0.977 1.853
C 1.890 -0.372 -0.010
H -0.132 -2.512 0.280
H -1.081 -2.795 1.773
H -2.696 -1.057 1.127
H -0.819 -0.594 -1.249
H -2.223 0.416 -0.787
H -0.929 1.197 1.220
H -0.805 2.732 -0.468
H 0.894 2.529 -0.132
H -0.652 1.337 -2.491
H 1.036 0.969 -2.162
H 0.549 2.617 -2.531
H 1.108 -1.625 2.233
H -0.286 -0.584 2.661
H 2.622 -0.973 0.527
H 1.557 -0.957 -0.879
H 2.395 0.512 -0.397

Product (Å), at -3.0 kcal/mol:
C -0.466 -2.217 0.747
C -1.468 -1.760 -0.266
C -1.380 -1.991 -1.574
C 0.115 1.291 0.845
C 0.535 2.505 0.076
C -0.484 2.861 -1.007
C 0.650 0.064 0.797
C 0.055 -1.056 1.608
C 1.824 -0.320 -0.055
H 0.361 -2.719 0.241
H -0.925 -2.954 1.411
H -2.308 -1.187 0.114
H -0.551 -2.552 -1.988
H -2.131 -1.633 -2.263
H -0.752 1.427 1.486
H 0.631 3.348 0.765
H 1.513 2.363 -0.378
H -1.469 3.032 -0.570
H -0.576 2.046 -1.725
H -0.190 3.763 -1.542
H 0.809 -1.449 2.297
H -0.763 -0.665 2.215
H 2.556 -0.876 0.535
H 1.504 -0.976 -0.866
H 2.322 0.536 -0.497

Changing bonds at start, saddle and product (Å; atoms numbered as listed): C3-C4 1.54, 1.76, 4.34; C1-C8 4.21, 1.76, 1.54


CC/C(Cl)=C/C(=O)O → CCC1(Cl)C=C(O)O1 (ring closure (ring of 4))

Reactant (Å):
C 2.359 0.097 -0.464
C 1.340 -0.543 0.474
C 0.039 0.199 0.495
Cl 0.133 1.759 1.213
C -1.093 -0.302 -0.016
C -2.406 0.363 -0.066
O -2.691 1.464 0.325
O -3.315 -0.460 -0.642
H 2.565 1.125 -0.171
H 3.295 -0.458 -0.440
H 1.988 0.101 -1.488
H 1.140 -1.570 0.168
H 1.736 -0.570 1.490
H -1.050 -1.294 -0.440
H -4.146 0.031 -0.651

Transition state (Å), 60.0 kcal/mol above it:
C 2.192 -0.424 -0.062
C 0.941 -0.351 0.825
C -0.066 0.525 0.168
Cl 0.180 2.212 0.544
C -0.827 0.129 -0.972
C -2.073 0.243 -0.399
O -2.001 0.527 0.848
O -3.254 0.078 -0.992
H 2.641 0.561 -0.173
H 2.921 -1.090 0.394
H 1.949 -0.810 -1.051
H 0.502 -1.340 0.939
H 1.198 0.044 1.804
H -0.484 -0.476 -1.793
H -3.920 0.115 -0.294

Product (Å), at 36.5 kcal/mol:
C 2.095 -0.451 0.124
C 0.752 -0.340 0.829
C -0.191 0.596 0.122
Cl 0.363 2.280 0.252
C -0.771 0.205 -1.207
C -1.939 0.120 -0.564
O -1.555 0.494 0.701
O -3.194 -0.216 -0.809
H 2.593 0.516 0.080
H 2.745 -1.145 0.652
H 1.967 -0.818 -0.895
H 0.255 -1.310 0.858
H 0.879 0.007 1.855
H -0.392 0.064 -2.199
H -3.708 -0.064 -0.010

Bond lengths, start to saddle to product (Å; atoms in order): C3-O7 3.01, 2.05, 1.49


C#C/C(C#N)=C/CN → C#CC1=CCNC1=N

Reactant (Å):
C 2.214 -2.057 1.821
C 1.407 -1.460 1.154
C 0.437 -0.765 0.363
C -0.519 -1.599 -0.315
N -1.233 -2.306 -0.890
C 0.472 0.576 0.239
C -0.438 1.474 -0.536
N -1.753 0.924 -0.812
H 2.924 -2.581 2.412
H 1.289 1.073 0.747
H 0.119 1.796 -1.429
H -0.576 2.375 0.065
H -1.722 0.181 -1.495
H -2.352 1.647 -1.183

Transition state (Å), 60.8 kcal/mol above it:
C 2.100 -2.355 1.256
C 1.388 -1.489 0.809
C 0.532 -0.500 0.264
C -0.819 -0.797 -0.280
N -1.821 -1.508 -0.123
C 0.717 0.834 0.288
C -0.453 1.594 -0.305
N -1.222 0.531 -0.980
H 2.722 -3.118 1.654
H 1.558 1.331 0.748
H -0.147 2.372 -1.001
H -1.059 2.052 0.478
H -0.999 0.486 -1.970
H -2.227 -0.156 -0.697

Product (Å), at -12.9 kcal/mol:
C 1.712 -2.335 1.580
C 1.142 -1.420 1.037
C 0.465 -0.354 0.391
C -0.800 -0.539 -0.364
N -1.353 -1.668 -0.571
C 0.828 0.936 0.332
C -0.165 1.725 -0.461
N -1.193 0.737 -0.739
H 2.210 -3.142 2.053
H 1.703 1.369 0.791
H 0.287 2.119 -1.376
H -0.560 2.568 0.109
H -1.796 0.847 -1.531
H -2.210 -1.563 -1.109

Bond lengths, start to saddle to product (Å; atoms in order): N8-H14 1.01, 1.25, 2.54; C4-N8 2.85, 1.55, 1.39; N5-H14 4.12, 1.52, 1.02